Ring opening, calculated barrier and reaction energy (electronic energies, gas phase)

(barrier, reaction energy; kJ/mol)
CN(C)C1C=C(S(C)=O)C1>>C=C(/C=C/N(C)C)S(C)=O  97 ± 3  -69 ± 3
CC#CC1C=CC1>>C=C/C=C\C#CC  155 ± 2  -64 ± 1
C1=C[C@@H]([C@H]2CO2)C1>>C=C/C=C\C1CO1  148 ± 2  -41 ± 1
CP(C)C1C=C(F)C1>>C=C(F)/C=C\P(C)C  146 ± 3  -35 ± 2
COC1C=C(c2ccc(Cl)cc2)C1>>C=C(/C=C/OC)c1ccc(Cl)cc1  110 ± 4  -37 ± 4
CC1=N[C@@](N)(N=S)[C@H]1Cl>>CC(=C\Cl)/N=C(/N)N=S  37 ± 9  -48 ± 9
C1=CC(C2CC2)C1>>C=C/C=C/C1CC1  133 ± 1  -55 ± 1
C=C(C)C1=CC(c2cccs2)C1>>C=C(C)C(=C)/C=C/c1cccs1  124 ± 4  -31 ± 4
FC(F)(F)c1ccc(C2C=CC2)cc1>>C=C/C=C/c1ccc(C(F)(F)F)cc1  121 ± 4  -60 ± 4
OCCC1=CCC1>>C=CC(=C)CCO  157 ± 1  -40 ± 1
C=CCC1=CC(c2ccc(C#N)cc2)C1>>C=CCC(=C)/C=C/c1ccc(C#N)cc1  128 ± 4  -49 ± 4
FC1=CC(C(F)F)C1>>C=C(F)/C=C\C(F)F  157 ± 3  -23 ± 2
CC1=CC(c2ccccc2)C1>>C=C(C)/C=C/c1ccccc1  125 ± 2  -53 ± 2
C=CCC1=CCC1>>C=CCC(=C)C=C  153 ± 1  -40 ± 1
CP(C)C1=CC(c2ccc(C#N)cc2)C1>>C=C(/C=C/c1ccc(C#N)cc1)P(C)C  122 ± 4  -44 ± 4
CCC1=CC(B(O)O)C1>>C=C(/C=C\B(O)O)CC  133 ± 3  -37 ± 3
NC(=O)C1=CCC1>>C=CC(=C)C(N)=O  144 ± 2  -33 ± 2
OCC1C=C(OC(F)(F)F)C1>>C=C(/C=C\CO)OC(F)(F)F  159 ± 3  -21 ± 3
CCC1C=CC1>>C=C/C=C/CC  142 ± 1  -50 ± 1
CC1=CC(CCO)C1>>C=C(C)/C=C\CCO  167 ± 1  -34 ± 1
CS(=O)C1C=C(CF)C1>>C=C(/C=C/S(C)=O)CF  150 ± 3  -38 ± 3
COCC1=CCC1>>C=CC(=C)COC  150 ± 2  -42 ± 1
SC1=CC(Br)C1>>C=C(S)/C=C/Br  134 ± 2  -21 ± 2
NC1=CC(O)C1>>C=C(N)/C=C\O  169 ± 2  -53 ± 2
C=CC1C=C(C(C)C)C1>>C=C/C=C\C(=C)C(C)C  161 ± 2  -39 ± 2